Lowest calculated barriers found (gas phase, no zero-point energy; products apart; machine-learned potential, ±0.02 eV)

reaction, barrier, reaction energy (eV)
N[C@@H]1NP(F)[C@@]1(N)Cl -> Cl.N=C1C(N)NP1F | 1.32 | +0.83
N[C@@H]1NP(F)[C@@]1(N)Cl -> N/C=C(\N)Cl.N=PF | 1.54 | +0.96
N[C@@H]1NP(F)[C@@]1(N)Cl -> Cl.NC1=P2(F)NC12N | 1.58 | +0.93
N[C@@H]1NP(F)[C@@]1(N)Cl -> F.N[C@@H]1N=P[C@@]1(N)Cl | 2.99 | +2.07